Lowest calculated barriers found (gas phase, electronic energies; products apart; machine-learned potential, ±0.6 kcal/mol)

reactant: CC(N)/C=C(\O)CBr
product: C/C=C/C(=O)CBr.N
barrier: 26.4 kcal/mol
reaction energy: 9.8 kcal/mol

reactant: CC(N)/C=C(\O)CBr
product: Br.C=C(O)/C=C(\C)N
barrier: 57.2 kcal/mol
reaction energy: 17.5 kcal/mol

reactant: CC(N)/C=C(\O)CBr
product: C.N/C=C/C(=O)CBr
barrier: 59.3 kcal/mol
reaction energy: 7.5 kcal/mol

reactant: CC(N)/C=C(\O)CBr
product: CC(N)CC(=O)CBr
barrier: 70.0 kcal/mol
reaction energy: -4.9 kcal/mol

reactant: CC(N)/C=C(\O)CBr
product: C=C/C=C(\O)CBr.N
barrier: 76.9 kcal/mol
reaction energy: 17.4 kcal/mol

reactant: CC(N)/C=C(\O)CBr
product: CC(N)C=C=CBr.O
barrier: 87.7 kcal/mol
reaction energy: 35.9 kcal/mol